Calculated barriers (electronic energies, gas phase; relative to separate molecules; machine-learned potential)

{
  "reactant": "C/N=C/B(C)C.C[C@@H]1[C@H]2CCN12",
  "reactions_kcal_mol": [
    {
      "product": "C/C=[N+]1/CCC(C)[B-]1(C)/C=N/C",
      "barrier": 16.9,
      "error": 0.9
    }
  ]
}

{
  "reactant": "C#C[C@@]12OC[C@@H](OP1)O2",
  "reactions_kcal_mol": [
    {
      "product": "C#C/C(OCC=O)=[PH+]/[O-]",
      "barrier": 43.4,
      "error": 0.7
    },
    {
      "product": "C#CC1=POC(CO)O1",
      "barrier": 52.6,
      "error": 0.6
    },
    {
      "product": "O=CCOC(=O)C1=[PH]=C1",
      "barrier": 53.2,
      "error": 0.7
    },
    {
      "product": "C1=COCC2OPC=1O2",
      "barrier": 67.9,
      "error": 0.6,
      "type": "[1,3] shift of a group"
    },
    {
      "product": "C1=COC2COC=1PO2",
      "barrier": 69.1,
      "error": 0.6,
      "type": "[1,3] shift of a group"
    }
  ]
}

{
  "reactant": "CCC1OC(=O)C=C1C",
  "reactions_kcal_mol": [
    {
      "product": "CCC(=O)C(C)C=C=O",
      "barrier": 53.8,
      "error": 0.4
    },
    {
      "product": "CCC(C)(C=O)C=C=O",
      "barrier": 61.0,
      "error": 0.4
    },
    {
      "product": "CC/C(O)=C(\\C)C=C=O",
      "barrier": 77.6,
      "error": 0.4
    },
    {
      "product": "C/C=C/C(C)=C\\C(=O)O",
      "barrier": 79.6,
      "error": 0.4
    },
    {
      "product": "CCc1oc(O)cc1C",
      "barrier": 109.3,
      "error": 0.4,
      "type": "[1,5] hydrogen shift"
    }
  ]
}

{
  "reactant": "S=NC1C=N1",
  "reactions_kcal_mol": [
    {
      "product": "N#C/C=N\\S",
      "barrier": 7.1,
      "error": 2.0
    },
    {
      "product": "[C-]#[N+]CN=S",
      "barrier": 41.3,
      "error": 2.0
    },
    {
      "product": "S1[C@@H]2[C@@H]3N1N23",
      "barrier": 43.9,
      "error": 2.1
    }
  ]
}

{
  "reactant": "CCC(N)OCC(C)=O",
  "reactions_kcal_mol": [
    {
      "product": "CC[C@@H]1N[C@@](C)(O)CO1",
      "barrier": 35.0,
      "error": 0.6
    },
    {
      "product": "CC(=O)CO.CCC=N",
      "barrier": 50.6,
      "error": 0.6
    },
    {
      "product": "C=C(C)O.CCC(N)=O",
      "barrier": 59.1,
      "error": 0.6
    },
    {
      "product": "CCC(N)O/C=C(\\C)O",
      "barrier": 68.7,
      "error": 0.6,
      "type": "[1,3] hydrogen shift"
    },
    {
      "product": "CC(=O)CN.CCC=O",
      "barrier": 72.7,
      "error": 0.6
    },
    {
      "product": "C.CCC1NC(=O)CO1",
      "barrier": 73.0,
      "error": 0.7,
      "type": "loss of methane"
    }
  ]
}

{
  "reactant": "CC(=N)C#CC(C)(C)C(C)=S",
  "reactions_kcal_mol": [
    {
      "product": "CC(=N)C(=C=C(C)C)C(C)=S",
      "barrier": 52.8,
      "error": 0.8,
      "type": "[1,3] shift of a group"
    },
    {
      "product": "C=C(C)C#CC(C)=N.CC=S",
      "barrier": 72.1,
      "error": 2.1
    },
    {
      "product": "CC(=S)C1(C)CC1=C=C(C)N",
      "barrier": 85.4,
      "error": 0.8
    },
    {
      "product": "C#CC(C)(C)C(C)=S.CC#N",
      "barrier": 90.6,
      "error": 0.8
    },
    {
      "product": "C.CC(=S)C(C)(C)C#CC#N",
      "barrier": 104.4,
      "error": 0.8,
      "type": "loss of methane"
    }
  ]
}